Calculated start, saddle point and product (gas phase, electronic energies; ±9 kJ/mol)

BCSN(C)NC(=C)N → BC/[S+]=N/C.C=C([NH-])N (dissociation)

Start (Å)
B -0.426 2.833 2.182
C -0.673 2.088 0.837
S 0.669 0.978 0.399
N 0.074 0.282 -1.038
C 0.911 0.420 -2.223
N -0.551 -0.989 -0.953
C -0.006 -1.952 -0.084
C -0.785 -2.671 0.736
N 1.358 -2.177 -0.264
H -1.164 3.713 2.489
H 0.454 2.519 2.919
H -1.591 1.507 1.002
H -0.889 2.778 0.019
H 1.203 1.462 -2.314
H 1.813 -0.199 -2.210
H 0.316 0.131 -3.087
H -1.530 -0.855 -0.748
H -0.388 -3.506 1.290
H -1.839 -2.458 0.812
H 1.872 -1.351 -0.523
H 1.782 -2.608 0.541

Saddle point (Å), 115 kJ/mol above the start
B -1.859 2.738 2.036
C -1.269 2.275 0.672
S 0.322 1.458 0.791
N 0.487 0.954 -0.763
C 1.793 0.359 -0.965
N -0.849 -1.039 -0.779
C 0.042 -2.004 -0.579
C 0.560 -2.329 0.668
N 0.440 -2.712 -1.713
H -2.858 3.383 2.028
H -1.357 2.441 3.074
H -1.984 1.573 0.223
H -1.199 3.102 -0.040
H 2.582 1.086 -0.756
H 1.960 -0.508 -0.305
H 1.864 0.037 -2.001
H -1.107 -0.655 0.125
H 1.241 -3.156 0.801
H 0.223 -1.788 1.538
H 0.187 -2.240 -2.565
H 1.392 -3.033 -1.708

Product (Å), 114 kJ/mol from the start
B -1.764 2.743 2.047
C -1.174 2.309 0.672
S 0.408 1.480 0.781
N 0.662 1.146 -0.790
C 1.902 0.426 -0.979
N -1.132 -1.261 -0.792
C -0.143 -2.085 -0.582
C 0.539 -2.210 0.655
N 0.246 -2.908 -1.632
H -2.806 3.315 2.058
H -1.205 2.518 3.072
H -1.880 1.655 0.148
H -1.067 3.185 0.024
H 2.760 0.962 -0.563
H 1.863 -0.558 -0.481
H 2.056 0.279 -2.045
H -1.322 -0.757 0.070
H 1.334 -2.928 0.791
H 0.214 -1.623 1.499
H -0.096 -2.585 -2.523
H 1.218 -3.162 -1.647

Changing bonds at start, saddle and product (Å; atoms numbered as listed): N4–N6 1.42, 2.40, 3.00